Reactions found by calculation (gas phase, electronic energies; closed-shell steps only; machine-learned potential)

CC#Cc1c[cH:1][nH:2]n1>>CC#CC1=C[CH2:1][N:2]=N1
broken N2–H3; formed C1–H3
activation energy 229 ± 2 kJ/mol, ΔE 110 ± 2 kJ/mol

C(#C[CH3:2])c1cc[nH][n:1]1>>C(=C=[CH2:2])=C1C=CN[NH:1]1
broken C2–H3; formed N1–H3
activation energy 299 ± 2 kJ/mol, ΔE 173 ± 2 kJ/mol

* * *

C=C(C)C#C[C:1]1(C)C=C[CH2:2]1>>C=C(C)C#C/[C:1](C)=C\C=[CH2:2]
broken C1–C2
activation energy 146 ± 2 kJ/mol, ΔE -67 ± 2 kJ/mol

CC(C#[C:2]C1(C)C[CH:4]=[CH:3]1)=[CH2:1]>>CC1=C=[C:2]2[C@@]3(C)C[C@@H:4]([CH2:1]1)[C@H:3]32
formed C1–C4, C2–C3
activation energy 235 ± 2 kJ/mol, ΔE 120 ± 2 kJ/mol

* * *

OCc1cc[nH:1][n:2]1>>OCc1cc[n:1][nH:2]1
broken N1–H3; formed N2–H3
activation energy 214 ± 2 kJ/mol, ΔE 2 ± 2 kJ/mol

OCc1c[cH:1][nH:2]n1>>OCC1=C[CH2:1][N:2]=N1
broken N2–H3; formed C1–H3
activation energy 227 ± 2 kJ/mol, ΔE 111 ± 2 kJ/mol

O[CH2:2]c1cc[nH][n:1]1>>O/[CH:2]=C1\C=CN[NH:1]1
broken C2–H3; formed N1–H3
activation energy 355 ± 2 kJ/mol, ΔE 148 ± 2 kJ/mol

OCc1c[cH:1][nH:2]n1>>OCC1=N[NH2+:2][C-:1]=C1
broken C1–H3; formed N2–H3
activation energy 370 ± 2 kJ/mol, ΔE 288 ± 2 kJ/mol

* * *

c1ccc(-c2c[cH:1][nH:2]n2)cc1>>C1=[C-:1][NH2+:2]N=C1c1ccccc1
broken C1–H3; formed N2–H3
activation energy 370 ± 3 kJ/mol, ΔE 291 ± 3 kJ/mol

* * *

CP(C)c1c[c:2](C[C:3]#[CH:4])n[nH:1]1>>CP(C)C1=C[C:2]2(C[C:3]2=[CH2:4])N=[N:1]1
broken N1–H5; formed C2–C3, C4–H5
activation energy 322 ± 3 kJ/mol, ΔE 121 ± 3 kJ/mol

CP(C)[c:2]1[nH]nc([CH2:3]C#[CH:4])[cH:1]1>>CP(C)[C@H:2]1NN=C2[C@@H:1]1[CH:4]=C=[CH:3]2
broken C3–H5; formed C1–C4, C2–H5
activation energy 567 ± 3 kJ/mol, ΔE 276 ± 9 kJ/mol

* * *

CC(C)c1cc[nH:1][n:2]1>>CC(C)c1cc[n:1][nH:2]1
broken N1–H3; formed N2–H3
activation energy 209 ± 2 kJ/mol, ΔE 2 ± 2 kJ/mol

CC(C)c1c[cH:1][nH:2]n1>>CC(C)C1=C[CH2:1][N:2]=N1
broken N2–H3; formed C1–H3
activation energy 225 ± 2 kJ/mol, ΔE 106 ± 2 kJ/mol

CC(c1c[cH:1][nH][n:2]1)[CH3:3]>>CC1C2=C[CH2:1]N[N:2]2[CH2:3]1
broken C3–H4; formed C1–H4, N2–C3
activation energy 482 ± 2 kJ/mol, ΔE 237 ± 2 kJ/mol

C[CH:2]([c:1]1cc[nH]n1)[CH3:3]>>C[CH2:2][CH2:3][c:1]1cc[nH]n1
broken C1–C2, C3–H4; formed C1–C3, C2–H4
activation energy 591 ± 3 kJ/mol, ΔE 4 ± 2 kJ/mol